Calculated barriers (gas phase, electronic energies; relative to separate molecules; machine-learned potential, ±0.6 kcal/mol)

C=N[C@@H](O)[C@H](C)CC
1. C=N.CCC(C)C=O; activation energy 46.5 kcal/mol
2. C/C=C/C.C/N=C/O; activation energy 51.1 kcal/mol
3. C/N=C/O.C=CCC; activation energy 53.3 kcal/mol
4. C/N=C\O.C=CCC; activation energy 58.0 kcal/mol

* * *

C1=CCSCC1.N=C=C=CO
1. N#C/C(=C\O)C1CCCSC1; activation energy 20.4 kcal/mol
2. N=C=C(C=O)C1CCSCC1; activation energy 26.0 kcal/mol
3. N=C=C[C@@H](O)[C@H]1C=CSCC1; activation energy 31.0 kcal/mol
4. OC=C=CNC1C=CCSC1; activation energy 41.3 kcal/mol
5. C1=CCSCC1.N=C=CC=O; activation energy 42.7 kcal/mol

* * *

C=C(N)SC=O
1. CC(N)=S.[C-]#[O+]; activation energy 28.1 kcal/mol
2. NC(=S)CC=O; activation energy 33.0 kcal/mol
3. C=C=N.OC=S; activation energy 38.7 kcal/mol
4. C=C(N)OC=S; activation energy 47.2 kcal/mol
5. C=C1NC(O)S1; activation energy 53.0 kcal/mol

* * *

CC=C=C1CNC1O
1. CC=C=C(C=O)CN; activation energy 40.1 kcal/mol
2. CCC#CCNC=O; activation energy 41.5 kcal/mol
3. CC=C=C1C=NC1.O; activation energy 56.4 kcal/mol